Lowest calculated barriers found (gas phase, no zero-point energy; products apart; closed-shell steps only)

reaction, barrier, reaction energy (kJ/mol)
CC#CC(=O)CCC(=O)P(C)C>>C=C=C=C(O)CCC(=O)P(C)C,260 ± 4,80 ± 4
O=C(CCC(=O)C(F)F)c1ccccc1>>O=C1CC[C@@]2(C(F)F)O[C@@H]3C=C[C@H]2C=C13,289 ± 4,234 ± 4
O=C(CCC(=O)C(F)F)c1ccccc1>>O=C(C/C=C(/O)C(F)F)c1ccccc1,314 ± 4,49 ± 4
O=C(CCC(=O)C(F)F)c1ccccc1>>C=CC(=O)C(F)F.O=C=C1C=CC=CC1,343 ± 4,276 ± 4
O=C(CCC(=O)C(F)F)c1ccccc1>>C=CC(=O)c1ccccc1.O=CC(F)F,350 ± 4,142 ± 4
CC(C)(C)C(=O)CCC(=O)C(F)(F)F>>CC(C)(C)C1(O)CC=C(C(F)(F)F)O1,165 ± 4,16 ± 4
CC(C)(C)C(=O)CCC(=O)C(F)(F)F>>CC(C)(C)C(=O)C/C=C(/O)C(F)(F)F,300 ± 4,50 ± 4
CC(C)(C)C(=O)CCC(=O)C(F)(F)F>>CCC(=O)C(C)(C)CC(=O)C(F)(F)F,416 ± 4,11 ± 4
COC(=O)CCC(=O)[SiH3]>>COC1CCC(=O)[SiH2]O1,188 ± 3,-83 ± 3
COC(=O)CCC(=O)[SiH3]>>COC1(O)CC=C([SiH3])O1,189 ± 3,55 ± 3
COC(=O)CCC(=O)[SiH3]>>CO[SiH2]C(=O)CCC=O,219 ± 3,-51 ± 3
COC(=O)CCC(=O)[SiH3]>>COC1(O)CCC(=[SiH2])O1,239 ± 3,149 ± 3
COC(=O)CCC(=O)[SiH3]>>COC(=O)CCC(O)=[SiH2],247 ± 3,114 ± 3
COC(=O)CCC(=O)[SiH3]>>COC(=O)C/C=C(\O)[SiH3],288 ± 3,11 ± 3
COC(=O)CCC(=O)[SiH3]>>COC(=O)C/C=C(/O)[SiH3],288 ± 3,32 ± 3
COC(=O)CCC(=O)[SiH3]>>CO.O=C1CCC(=O)[SiH2]1,327 ± 3,116 ± 3
COC(=O)CCC(=O)[SiH3]>>CO.O=C=CCC(=O)[SiH3],328 ± 3,186 ± 3
CC#CC(=O)CCC(=O)C(C)=O>>CC(=O)C12CCC(=C=C(C)O1)O2,237 ± 2,174 ± 2
CC#CC(=O)CCC(=O)C(C)=O>>C=C=C=C(O)CCC(=O)C(C)=O,262 ± 2,86 ± 2
CC#CC(=O)CCC(=O)C(C)=O>>CC#CC(=O)CCC(C)=O.[C-]#[O+],271 ± 2,7 ± 2
CC#CC(=O)CCC(=O)C(C)=O>>C=C(O)C(=O)CCC(=O)C#CC,305 ± 2,41 ± 2
O=C(CCC(=O)C1CO1)Cc1ccccc1>>O=C(C/C=C(\O)C1CO1)Cc1ccccc1,331 ± 3,39 ± 3
O=C(CCC(=O)C1CO1)Cc1ccccc1>>O=C(C[C@@H]1C(=O)CC2=CCC=C[C@@H]21)[C@@H]1CO1,404 ± 9,80 ± 3